Computed reactions, easiest found (gas phase, electronic energies; relative to separate molecules; machine-learned potential, ±4 kJ/mol)

Reactant: O=NCCCO.S=C1CC=NN1
Product: O=NCCCOC1(S)CC=NN1
Barrier: 142 kJ/mol
Reaction energy: 2 kJ/mol

Reactant: O=NCCCO.S=C1CC=NN1
Product: OCC/C=N/OSC1CC=NN1
Barrier: 185 kJ/mol
Reaction energy: -14 kJ/mol

Reactant: C=CC1CC1=S.C[C@H]1[C@@H]2[C@@H](O)N21
Product: C[C@H]1[C@@H]2[C@@H](O[C@@H](C)[C@H]3CC3=S)N21
Barrier: 188 kJ/mol
Reaction energy: -102 kJ/mol